Computed reactions and their energies (gas phase, no zero-point energy; reactants and products apart; closed-shell steps only; from a machine-learned potential, ±0.7 kcal/mol)

product, reaction energy (kcal/mol)

# C=C1CNO[C@@]1(C)[C@H](C)F
C=CC1(C)ONCC1=C.F	18
C=C(CNO)C(=C)C(C)F	14
C[C@]12CNO[C@@]1(C)[C@@H](F)C2	1
# C=COPO.CC(=O)CP
C=COPOC(C)(O)CP	-7
# C[C@@H]1C[C@@H]1SP.S/C=N/C=C\Cl
C[C@@H]1C[C@@H]1SP[C@H](S)/N=C/CCl	-23
# CCN(OC)C(=N)CCCl
C=O.CC/N=C(/N)CCCl	-21
C=O.CC/N=C(\N)CCCl	-23
CCN(OC)/C(N)=C\CCl	8
C/C=N\C(=N)CCCl.CO	-17